Calculated reactions, lowest barriers found (electronic energies, gas phase; products apart; machine-learned potential)

reaction, barrier, reaction energy (eV)
CC#COC(C)OC>>C=COC.CC=C=O  1.39 ± 0.01  -0.31 ± 0.01
CC#COC(C)OC>>COC(C)C(C)=C=O  2.07 ± 0.02  -1.35 ± 0.01
CC#COC(C)OC>>C[C@@H]1O[C][C@H](C)CO1  2.94 ± 0.01  +0.27 ± 0.01
CC#COC(C)OC>>CC(C)=C=O.CC=O  3.00 ± 0.02  -1.14 ± 0.01
C[C@]1(OF)N2S[C@]21C>>CC(=O)F.CC1=NS1  0.65 ± 0.03  -4.12 ± 0.02
C=COC(=S)C(=N)F>>N=C(F)C(=S)CC=O  2.38 ± 0.02  -0.41 ± 0.02
C=COC(=S)C(=N)F>>C#C.N=C(F)C(=O)S  2.44 ± 0.02  +1.13 ± 0.02
C=COC(=S)C(=N)F>>C=COC(=S)C#N.F  2.57 ± 0.02  +0.29 ± 0.02
C=COC(=S)C(=N)F>>O=CCNC(F)=C=S  2.61 ± 0.02  +0.91 ± 0.03
C=COC(=S)C(=N)F>>O=CCC1(F)NC1=S  2.94 ± 0.09  +0.57 ± 0.02
C=COC(=S)C(=N)F>>CC1N=C(F)C(=S)O1  3.10 ± 0.03  -1.01 ± 0.02
C=COC(=S)C(=N)F>>C=C=O.NC(F)=C=S  3.49 ± 0.02  +1.53 ± 0.02
C=COC(=S)C(=N)F>>C=C=O.N=C(F)C=S  3.49 ± 0.02  +0.64 ± 0.02
C=COC(=S)C(=N)F>>FC1=NCCOC1=S  4.33 ± 0.03  -0.52 ± 0.02
C[C@@]1(O)CSCO[C@@H]1N=N>>CC(=O)CSCO/C=N\N  1.63 ± 0.03  -0.15 ± 0.03
C[C@@]1(O)CSCO[C@@H]1N=N>>CC1(O)CSCO/C1=N/N  2.80 ± 0.03  -0.26 ± 0.03
C[C@@]1(O)CSCO[C@@H]1N=N>>CO[C@H](N=N)[C@](C)(O)C=S  3.17 ± 0.09  +0.76 ± 0.03
C[C@@]1(O)CSCO[C@@H]1N=N>>C=[O+][C@H](N=N)[C@](C)(O)C[S-]  3.81 ± 0.09  +3.10 ± 0.09
CN[C@@]1(O)C[C@H]1C>>CNC(=O)C(C)C  1.84 ± 0.02  -1.63 ± 0.02
CN[C@@]1(O)C[C@H]1C>>CC1CC1=O.CN  1.89 ± 0.02  +1.12 ± 0.02
CN[C@@]1(O)C[C@H]1C>>CCCC(=O)NC  2.02 ± 0.02  -1.60 ± 0.02
CN[C@@]1(O)C[C@H]1C>>C/N=C(\O)C(C)C  2.22 ± 0.02  -0.98 ± 0.02
CN[C@@]1(O)C[C@H]1C>>CCC/C(O)=N/C  2.46 ± 0.02  -0.94 ± 0.02
CN[C@@]1(O)C[C@H]1C>>C/N=C1\CC1C.O  2.78 ± 0.02  +0.92 ± 0.02
C=CS/C=C\CS>>C[C@@H]1S[C@@H]1/C=C\S  1.88 ± 0.02  -0.33 ± 0.02
C=CS/C=C\CS>>C=C.S=C/C=C/S  2.19 ± 0.02  +0.73 ± 0.02
C=CS/C=C\CS>>C=C.S=C/C=C\S  2.39 ± 0.09  +0.72 ± 0.02
C=CS/C=C\CS>>C=CSCC1CS1  2.63 ± 0.02  -0.14 ± 0.02
C=CS/C=C\CS>>C#C.S=CCCS  2.73 ± 0.02  +1.65 ± 0.02